Calculated barriers (gas phase, no zero-point energy; relative to separate molecules)

reaction, barrier (kcal/mol)
C=C=CP(C)C.[SiH4]>>CP(C)/C=C\C[SiH3],47.3 ± 0.5
C=C=CP(C)C.[SiH4]>>C=C([SiH3])CP(C)C,52.8 ± 0.5
C=C=CC(C)=O.C=CC(=C)C>>C=C1CC=C(C)CC1C(C)=O,22.6 ± 0.5
C=C=CC(C)=O.C=CC(=C)C>>C=C1CC(C)=CCC1C(C)=O,22.7 ± 0.5
C=C=CC(C)=O.C=CC(=C)C>>C=C(C)C(C)CC#CC(C)=O,43.9 ± 0.4
NC(O)=C=CO.S=NCC#CS>>S=NCC#C[S-].[NH2+]=C(O)/C=C/O,0.5 ± 2.2
NC(O)=C=CO.S=NCC#CS>>N/C(O)=C\C=O.S=NCC#CS,4.0 ± 2.2
C=C=CO.O=P(O)(O)O>>C=C=COP(O)(O)(O)O,9.4 ± 0.7
C=C=CO.O=P(O)(O)O>>C=C(C=O)P(O)(O)(O)O,19.5 ± 0.7
C=C=CO.O=P(O)(O)O>>OC#CCO[PH](O)(O)O,79.0 ± 0.7
Br.C=C=C>>C=CCBr,30.2 ± 2.0
Br.C=C=C>>C=C(C)Br,34.2 ± 0.3
Br.C=C=C>>C=C=CBr.[H][H],94.5 ± 0.3
C#CCC(O)C#CC>>C=C=C.CC#CC=O,45.5 ± 0.3
C#CCC(O)C#CC>>C#CCC=C=C=C.O,72.0 ± 0.3
C#CCC(O)C#CC>>C#CCC1O/C1=C/C,76.4 ± 0.3
C#CCC(O)C#CC>>C#CC.C#CCC=O,84.1 ± 0.3